Calculated reactions, lowest barriers found (gas phase, electronic energies; machine-learned potential, ±0.7 kcal/mol)

Reactant: C/N=C(\C#CBr)C#CSC
Product: C=NC(=C=CBr)C#CSC
Reaction energy: -4 kcal/mol
Barrier: 39 kcal/mol

Reactant: C/N=C(\C#CBr)C#CSC
Product: CN(C)C(=C=C=S)C#CBr
Reaction energy: -8 kcal/mol
Barrier: 65 kcal/mol

Reactant: C/N=C(\C#CBr)C#CSC
Product: CSC#CC1=C=C(Br)CN1
Reaction energy: 4 kcal/mol
Barrier: 89 kcal/mol